Easiest reactions found, calculated (electronic energies, gas phase; relative to the pair in contact; products in contact; ±2 kJ/mol)

C=C/C=C/C#N.C=[NH2+]
* C=C/C=C/C#[N+]CN, Ea = 15 kJ/mol; energy change 11 kJ/mol  (addition)
* C=CC1C=C=NC[NH2+]1, Ea = 174 kJ/mol; energy change 166 kJ/mol  ([4+2] cycloaddition)
* C=CC=C=C=NC[NH3+], Ea = 183 kJ/mol; energy change 119 kJ/mol  (addition)
* C=C/C=C/C=N/[NH+]=C, Ea = 401 kJ/mol; energy change 84 kJ/mol  (addition)
N#C/C=C/CN.[C-]#N
* N#C[CH-]C(C#N)CN, Ea = 57 kJ/mol; energy change -1 kJ/mol  (addition)
* N#CC(C#N)[CH-]CN, Ea = 126 kJ/mol; energy change 112 kJ/mol  (addition)
N#C/C=C\Oc1ccccc1.[Cl-]
* N#C/C=C\Cl.[O-]c1ccccc1, Ea = 158 kJ/mol; energy change 105 kJ/mol  (substitution at carbon)